Computed reactant, transition state and product (electronic energies, gas phase; from a machine-learned potential, ±0.5 kcal/mol)

COCC(=O)OC(=O)CC1CO1 → COC=C=O.O=C(O)CC1CO1

Reactant (Å):
C -0.1 -1.4 -1.8
C -0.1 -1.1 -0.3
O 0.6 -1.6 0.5
O -1.1 -0.2 -0.0
C -1.1 0.2 1.3
O -2.0 -0.3 2.1
C -0.0 1.2 1.7
C -0.3 -0.2 -2.7
C 0.5 0.0 -3.8
O 0.7 0.7 -2.6
O -0.0 1.6 3.0
C 0.5 0.5 3.8
H 0.8 -1.9 -2.0
H -0.9 -2.2 -2.0
H -0.3 2.1 1.1
H 0.9 0.8 1.3
H -1.3 0.2 -2.6
H 1.2 -0.7 -4.1
H 0.1 0.6 -4.6
H 1.5 0.3 3.5
H 0.6 1.0 4.8
H -0.1 -0.3 3.8

Transition state (Å), 41.9 kcal/mol above it:
C 0.2 -1.0 -1.9
C 0.1 -0.4 -0.5
O 1.0 -0.8 0.3
O -0.8 0.3 -0.2
C -1.1 0.6 1.6
O -2.1 0.1 1.9
C 0.1 1.0 2.0
C -0.4 -0.1 -2.9
C 0.1 -0.1 -4.2
O 0.4 0.9 -3.3
O 0.3 1.2 3.4
C 0.3 0.1 4.2
H 1.2 -1.3 -2.1
H -0.4 -2.0 -1.8
H 0.6 1.7 1.4
H 0.8 -0.2 1.3
H -1.5 0.2 -2.7
H 0.9 -0.8 -4.5
H -0.5 0.2 -5.1
H 1.2 -0.6 3.9
H 0.5 0.4 5.2
H -0.6 -0.5 4.1

Product (Å), at 28.9 kcal/mol:
C -0.0 -1.2 -1.9
C -0.3 -0.5 -0.6
O 0.3 -1.1 0.4
O -0.9 0.6 -0.5
C -1.7 0.8 2.3
O -2.8 0.4 2.1
C -0.5 1.3 2.5
C -0.3 -0.3 -3.1
C 0.3 -0.5 -4.3
O 0.7 0.6 -3.5
O -0.0 1.4 3.8
C 1.1 0.5 4.1
H 1.0 -1.5 -1.9
H -0.7 -2.1 -1.9
H 0.1 1.7 1.7
H 0.1 -0.6 1.2
H -1.3 0.2 -3.1
H 1.1 -1.3 -4.4
H -0.1 -0.2 -5.3
H 1.9 0.7 3.4
H 1.4 0.7 5.1
H 0.8 -0.5 4.0

Changing bonds at start, saddle and product (Å; atoms numbered as listed): O4–C5 1.42, 1.85, 2.89; C7–H16 1.10, 1.50, 2.31; O3–H16 2.57, 1.16, 0.97